Computed reactions and their energies (gas phase, no zero-point energy; reactants and products apart; closed-shell steps only; from a machine-learned potential)

Reactions of C=C1SC=CN1N
→ Cc1scc[n+]1[NH-]: ΔE = +20 ± 2 kJ/mol
→ C=C1[S+]=CCN1[NH-]: ΔE = +207 ± 9 kJ/mol
→ C=C1SCC=[N+]1[NH-]: ΔE = +83 ± 2 kJ/mol

Reactions of C=C1N[SiH2]CC1Cl
→ C=CC(=C)N[SiH2]Cl: ΔE = -62 ± 2 kJ/mol
→ C=C1C=C[SiH2]N1.Cl: ΔE = +52 ± 2 kJ/mol
→ ClCC1=CC[SiH2]N1: ΔE = +2 ± 2 kJ/mol
→ Cl[C@@]12C[C@@H]1C[SiH2]N2: ΔE = +57 ± 2 kJ/mol
→ N=C1C[SiH2]CC1Cl: ΔE = +48 ± 2 kJ/mol
→ CC1=N[SiH2]CC1Cl: ΔE = 0 ± 2 kJ/mol
→ [CH-]=C1[NH2+][SiH2]CC1Cl: ΔE = +322 ± 2 kJ/mol
→ CC1=C(Cl)C[SiH2]N1: ΔE = -5 ± 2 kJ/mol

Reactions of CN(N)CO[C@@H]1C[C@H]1O
→ CC(C=O)OCN(C)N: ΔE = -86 ± 3 kJ/mol
→ CN(N)COCCC=O: ΔE = -78 ± 3 kJ/mol
→ CN(N)COC1C=C1.O: ΔE = +138 ± 3 kJ/mol
→ C=NCO[C@@H]1C[C@H]1O.N: ΔE = -30 ± 3 kJ/mol
→ CN(N)CO.OC1=CC1: ΔE = +153 ± 3 kJ/mol

Reactions of OC1COC1
→ COCC=O: ΔE = -38 ± 1 kJ/mol
→ OCC1CO1: ΔE = -2 ± 1 kJ/mol
→ C1=COC1.O: ΔE = +69 ± 1 kJ/mol
→ O=C1COC1.[H][H]: ΔE = +93 ± 1 kJ/mol
→ O[C-]1C[OH+]C1: ΔE = +382 ± 1 kJ/mol

Reactions of CC(Cl)=C=N
→ C=C(Cl)[C]N: ΔE = +103 ± 1 kJ/mol
→ CC1(Cl)C=N1: ΔE = +45 ± 2 kJ/mol
→ C=C(Cl)C=N: ΔE = -47 ± 1 kJ/mol
→ C=C(Cl)C#N.[H][H]: ΔE = +49 ± 2 kJ/mol
→ C=C=C=N.Cl: ΔE = +121 ± 1 kJ/mol
→ CC#CNCl: ΔE = +157 ± 1 kJ/mol
→ NC1=C(Cl)C1: ΔE = +105 ± 1 kJ/mol

Reactions of C1=COCPC=1.O=NC1NS1
→ C1=C2ON([C@@H]3NS3)[C@H]2OCP1: ΔE = -202 ± 3 kJ/mol

Reactions of C/C=N/N(S)C#N
→ CC#N.N=C=NS: ΔE = -63 ± 2 kJ/mol
→ C/C=[NH+]/N([S-])C#N: ΔE = +90 ± 2 kJ/mol
→ C/C=N/N([S-])C#[NH+]: ΔE = +83 ± 2 kJ/mol

Reactions of CC[Si-]1CC1C#[O+]
→ CC[SiH]1CC1=C=O: ΔE = -58 ± 2 kJ/mol
→ C=[Si](C=C=O)CC: ΔE = -76 ± 2 kJ/mol
→ C/C=[Si]1/CC1C=O: ΔE = +69 ± 2 kJ/mol

Reactions of B1CC2=NNC=C12.OC1=CSCC1
→ C1=C2[BH-]3CC32[NH+]=N1.O=C1CCSC1: ΔE = -56 ± 4 kJ/mol
→ O[C@@H]1CCS[C@H]1[C@@H]1[NH+]=N[C@@]23C[B-]2=C13: ΔE = +122 ± 4 kJ/mol
→ C1=C2C3(CCSC3)[OH+][BH-]3CC32N=N1: ΔE = -86 ± 4 kJ/mol

Reactions of CN[C@](C)(CO)[C@](C)(N)NC
→ C/N=C(/C)C(C)(CO)NC.N: ΔE = +60 ± 3 kJ/mol

Reactions of CSPC1=N[C@@H](C)C[C@@H](O)C1
→ CS/P=C1\C[C@H](O)C[C@H](C)N1: ΔE = -7 ± 3 kJ/mol
→ C=C(NC(C)CC=O)PSC: ΔE = +53 ± 3 kJ/mol
→ CSPC1=NC(C)CC=C1.O: ΔE = +50 ± 3 kJ/mol
→ C=C(/N=C\C)PSC.C=CO: ΔE = +188 ± 3 kJ/mol

Reactions of CCN=C=N[C@@H]1C[C@H](C)OO1
→ CC=O.CCN=C=NC(C)=O: ΔE = -216 ± 3 kJ/mol
→ CC1C=COO1.CCN=C=N: ΔE = +101 ± 3 kJ/mol
→ CCN=C=N/C=C/C(C)OO: ΔE = +70 ± 3 kJ/mol